Computed reactions and their energies (gas phase, electronic energies; products apart; closed-shell steps only; machine-learned potential, ±3 kJ/mol)

CCCC(N)(N)C(C)O
  CCCC(=N)N.CCO   energy change 54 kJ/mol  (loss of ethanol)
  CC(O)C(=N)N.CCC   energy change 37 kJ/mol

CC1=C=C(Cl)C2(OCO2)SC1
  C=S.CC#CC(Cl)=C1OCO1   energy change 99 kJ/mol  (retro-[4+2] cycloaddition)
  C=O.CC1=C=C(Cl)C(=O)SC1   energy change -42 kJ/mol  (retro-[2+2] cycloaddition)
  C=C(C)C#CCl.S=C1OCO1   energy change 23 kJ/mol  (retro-[4+2] cycloaddition)
  CC1=CSC2(C#C1)OCO2.Cl   energy change 89 kJ/mol  (loss of hydrogen chloride)
  C=C1C#CC2(OCO2)SC1.Cl   energy change 116 kJ/mol  (loss of hydrogen chloride)

CCCN=C=C=C(N)S
  CCCNC#CC(N)=S   energy change -48 kJ/mol  ([1,5] hydrogen shift)
  CCCN=C=CC(N)=S   energy change -117 kJ/mol  ([1,3] hydrogen shift)
  CCCN=C=C=C([NH3+])[S-]   energy change 80 kJ/mol  ([1,3] hydrogen shift)
  CCCN=C=CC(=N)S   energy change -66 kJ/mol  ([1,3] hydrogen shift)
  CCCN=C=C=C=N.S   energy change 76 kJ/mol  (loss of hydrogen sulfide)
  C=C.C=NC=C=C(N)S   energy change 128 kJ/mol  (loss of ethylene)

C=CC(C#CO)(NC)OC
  CN[C@@]1(OC)C(=C=O)[C@H]1C   energy change -86 kJ/mol
  C/C=C(\C#CO)OC.C=N   energy change 48 kJ/mol
  C=CC(=C=CO)NC.C=O   energy change -22 kJ/mol  (loss of formaldehyde)
  C=CC(C=C=O)(NC)OC   energy change -138 kJ/mol